[1,3] hydrogen shift, calculated (electronic energies, gas phase; closed-shell steps only; from a machine-learned potential)

barrier, reaction energy in kcal/mol
CC(C)C(N)CC=O | C[C-](C)C([NH3+])CC=O | 77.5 ± 0.6 | 76.5 ± 0.6
CC1OCCC(O)=C1N | CC1=C([NH3+])[C-](O)CCO1 | 84.0 ± 0.6 | 73.4 ± 0.7
COC(=O)[C@@H]1C[C@H]1CC(=O)O | COC(=O)[C@@H]1C[C@H]1C=C(O)O | 79.3 ± 0.4 | 25.0 ± 0.4
NC([SiH3])C[N+](=O)[O-] | NC([SiH3])/C=[N+](\[O-])O | 65.1 ± 0.5 | 12.3 ± 0.5
NCC[N+](=O)[O-] | NC/C=[N+](\[O-])O | 66.1 ± 0.4 | 13.1 ± 0.4
C=CCC(N)CBr | C=CCC([NH3+])[CH-]Br | 67.8 ± 0.5 | 59.5 ± 0.5
C[C@@]1(F)CN[C@]1(N)S | C[C@@]1(F)CN[C@]1([NH3+])[S-] | 31.5 ± 0.6 | 20.3 ± 0.6
NC(F)CO | [NH3+]C(F)[CH-]O | 82.0 ± 0.3 | 78.4 ± 0.4
O=[N+]([O-])[C@@H]1C[C@@H]1[N+](=O)[O-] | O=[N+]([O-])C1C/C1=[N+](\[O-])O | 62.4 ± 0.6 | 24.4 ± 0.6
C=C1CC=CC1=S | C=C1CC=C=C1S | 74.3 ± 0.5 | 66.6 ± 2.1
NCCC(N)=O | NC/C=C(\N)O | 64.5 ± 0.4 | 23.4 ± 0.4
CN(C)[C@@H]1C[C@H]1C(F)F | C[NH+](C)[C@@H]1[CH-][C@H]1C(F)F | 68.0 ± 0.6 | 63.0 ± 0.6
C/C=N/C(C)(S)CCC | C/C=[NH+]/C(C)([S-])CCC | 32.4 ± 0.6 | 21.4 ± 0.6
C=C1[C@@H](C(C)=O)NB(O)[C@@H]1O | C=C1/C(=C(/C)O)NB(O)C1O | 68.1 ± 0.8 | 6.9 ± 0.8
NC(=O)[C@@H]1C[C@@H]1CCO | N=C(O)[C@@H]1C[C@@H]1CCO | 47.4 ± 0.6 | 12.3 ± 0.6
CS(=O)C(N)CCF | [CH2-][S+](O)C(N)CCF | 53.3 ± 0.6 | 28.8 ± 0.6
C=NNC(=O)C1CP(C)CO1 | C/N=N/C(=O)C1CP(C)CO1 | 81.3 ± 0.8 | 15.1 ± 0.8
CCC(=O)P(C)O | C/C=C(\O)P(C)O | 74.1 ± 0.5 | 8.5 ± 0.5
CC(C)[C@@H]1C[C@H]1S(C)(=O)=O | CC(C)C1CC1=S(C)(=O)O | 68.0 ± 0.7 | 56.5 ± 0.7
CS(=O)(=O)[C@@H]1C[C@H]1CCl | C=S(=O)(O)C1CC1CCl | 65.5 ± 0.6 | 48.2 ± 0.6
S=C1OCC=C1S | S=C1CCOC1=S | 66.3 ± 0.5 | 8.0 ± 0.5
O=C1C/C(=C\Br)CCS1 | OC1=C/C(=C\Br)CCS1 | 61.6 ± 0.6 | 8.5 ± 0.6
CCCOC(=O)C(C)Cl | CCCO/C(O)=C(/C)Cl | 74.1 ± 0.6 | 27.1 ± 0.6
NCCC(N)=O | N=C(O)CCN | 46.8 ± 0.4 | 13.1 ± 0.4
CN(C)[C@@H]1C[C@@H]1CN | CN(C)C1C[C-]1C[NH3+] | 73.3 ± 0.6 | 72.2 ± 0.6